Loss of acetaldehyde, calculated reaction energy and barrier (gas phase, electronic energies; products apart; closed-shell steps only; machine-learned potential)

(reaction energy, barrier; eV)
CCON(CS)C(C)O>>CC=O.CCONCS  0.75 ± 0.03  1.94 ± 0.03
C=NC(Br)(OCC)N1CC1>>C/N=C(/Br)N1CC1.CC=O  0.32 ± 0.03  2.08 ± 0.03
C=COC(N)(F)CCl>>CC=O.N/C(F)=C/Cl  0.78 ± 0.02  2.53 ± 0.03
C=C(N)/C(C)=N\OCC>>C=C(N)C(C)=N.CC=O  -1.00 ± 0.03  2.39 ± 0.09
C=COC(N)(F)CCl>>CC=O.N=C(F)CCl  0.33 ± 0.03  1.80 ± 0.03
C=COC(N)(F)CCl>>CC=O.N/C(F)=C\Cl  0.66 ± 0.02  2.18 ± 0.03